Isomers, calculated energies in kJ/mol (gas phase, no zero-point energy; best shapes found; from a machine-learned potential, ±3 kJ/mol)

| isomer | energy |
|---|---|
| C=CC1=C(Cl)C(Cl)=COB1 | 0 |
| C=C=C1BOCC(Cl)=C1Cl | 82 |
| C#CC1=C(Cl)C(Cl)COB1 | 97 |
| C=CC1=BOCC(Cl)=C1Cl | 241 |
| C=C=C1[BH-]2[O+]=CC(Cl)C21Cl | 328 |

---

| isomer | energy |
|---|---|
| CC(=O)CC(O)CN | 0 |
| O[C@@H]1CNC[C@H](O)C1 | 10 |
| NCC(O)/C=C/CO | 83 |
| NC[C@@H](O)C[C@@H]1CO1 | 125 |

---

| isomer | energy |
|---|---|
| CC(C)=[N+]=C(C)CN | 0 |
| CC#[N+]C(C)(C)CN | 19 |
| CC(C)(C)[N+]#CCN | 45 |
| CC(C)(C)NC1=[NH+]C1 | 104 |

---

| isomer | energy |
|---|---|
| CC(C)(C)/C=C/C(F)F | 0 |
| CC1(C)CC1CC(F)F | 22 |
| CC(C)(C)C(F)/C=C/F | 30 |
| CC(C)(C)[C@H]1[C@H](F)[C@@H]1F | 96 |